Isomers, calculated energies in kcal/mol (gas phase, electronic energies; best shapes found; ±0.7 kcal/mol)

isomer,energy
CCC/C(=C/Cl)C(F)Br,0.0
CCCC(F)(Br)/C=C\Cl,0.0
CCC/C(Br)=C(/Cl)CF,2.2
CCC[C@@]1(Br)[C@H](Cl)[C@@H]1F,15.7

isomer,energy
FC1C=NC2=C(N1)ONCC2,0.0
FC1CN=C2CCNOC2=N1,1.1
FC1=N[C@@]23ONCC[C@@H]2N3C1,20.1
C=NC1=C(/N=C\F)ONCC1,26.1

isomer,energy
CC[C@@]12C[SiH2]C[C@]1(C)S2,0.0
CCC1=C[SiH2]CC1(C)S,5.5
CC/C(=C/[SiH2]C)C(C)=S,17.1

isomer,energy
CC(=N)C(=C=C(C)C)C(C)=S,0.0
CC(=N)C#CC(C)(C)C(C)=S,5.8
CC(=S)C1(C)CC1=C=C(C)N,23.1